Loss of acetaldehyde, calculated (gas phase, electronic energies; products apart; closed-shell steps only; machine-learned potential, ±0.6 kcal/mol)

(barrier, reaction energy; kcal/mol)
CC/C(C)=N/[C@@H](C)[C@H](C)O>>C/C=N/C(C)CC.CC=O  55.0  17.6
CCC(=O)OC(C)P>>CC=O.CCC(=O)P  56.1  25.7
CC/C=C(/N)OC(C)OC>>CC/C=C(/N)OC.CC=O  64.9  12.5
C=CO/C=C(\Cl)C(C)O>>C=CO/C=C\Cl.CC=O  78.2  16.2
C=C(N)C1OCCO1>>C=C(N)C=O.CC=O  80.7  2.2
CB(O)CCC(C)=O>>C=CB(C)O.CC=O  84.0  31.2
C[C@@H]([C@H](C)O)[C@@H](O)CO>>CC=O.CCC(O)CO  89.1  14.9
C=C/N=N/[C@@H](C)[C@@H](C)O>>C=C/N=N/CC.CC=O  91.8  16.5
C[C@@H]([C@H](C)N)[C@@H](C)O>>CC=O.CCC(C)N  92.1  16.0
CN/C(=C/N)C(C)O>>CC=O.CN/C=C/N  94.9  16.9